Computed reactions and barriers (gas phase, no zero-point energy; relative to separate molecules; from a machine-learned potential, ±3 kJ/mol)

CC1C=N[PH:3]O1.ON(Br)C[CH:2]=[NH:1] → C[C@H]1C=N[P:3]([C@@H:2](CN(O)Br)[NH2:1])O1 (addition): broken P3–H4; formed N1–H4, C2–P3; Ea = 105 kJ/mol, energy change -106 kJ/mol

C[CH:3]1C=[N:4]PO1.ON(Br)C[CH:2]=[NH:1] → C[C:3]1=C[N:4]([CH:2](CN(O)Br)[NH2:1])PO1 (addition): broken C3–H5; formed N1–H5, C2–N4; Ea = 140 kJ/mol, energy change -72 kJ/mol

CC1C=N[PH:3]O1.ON(Br)C[CH:2]=[NH:1] → CC1C=N[P:3]([NH:1][CH2:2]CN(O)Br)O1 (addition): broken P3–H4; formed N1–P3, C2–H4; Ea = 179 kJ/mol, energy change -167 kJ/mol

* * *

C=C=[C:1]=C(C)[NH:2]C → C=C=[CH:1]/C(C)=[N:2]/C ([1,3] hydrogen shift): broken N2–H3; formed C1–H3; Ea = 195 kJ/mol, energy change -42 kJ/mol

CNC(=C=C=[CH2:1])[CH3:2] → CNC(C#C[CH3:1])=[CH2:2] ([1,5] hydrogen shift): broken C2–H3; formed C1–H3; Ea = 233 kJ/mol, energy change -33 kJ/mol

C=C=C=C([CH3:1])[NH:2]C → C=C=[C-]C(=[CH2:1])[NH2+:2]C ([1,3] hydrogen shift): broken C1–H3; formed N2–H3; Ea = 307 kJ/mol, energy change 216 kJ/mol